Computed reactions, easiest found (gas phase, no zero-point energy; products apart; from a machine-learned potential, ±3 kJ/mol)

reaction, barrier, reaction energy (kJ/mol)
C[C@H](F)C(=O)OC1=CC[C@H]1Br -> C=C/C(=C/Br)OC(=O)C(C)F | 143 | -23
C[C@H](F)C(=O)OC1=CC[C@H]1Br -> CC(F)=C=O.O=C1CCC1Br | 295 | 144
C[C@H](F)C(=O)OC1=CC[C@H]1Br -> O=C1O[C@@]2(CC[C@H]2Br)C[C@@H]1F | 408 | -89
CC[C@]1(Cl)[CH-][NH+]=C[C@@H]1C -> CCC1(Cl)CNC=C1C | 140 | -125
CC[C@]1(Cl)[CH-][NH+]=C[C@@H]1C -> C/C=C/N/C=C(\Cl)CC | 150 | -66
CC[C@]1(Cl)[CH-][NH+]=C[C@@H]1C -> CC[C@]1(Cl)CN=C[C@@H]1C | 192 | -134
CC[C@]1(Cl)[CH-][NH+]=C[C@@H]1C -> CC[C@]1(Cl)C=NC[C@@H]1C | 196 | -133